Isomers by computed energy, kcal/mol (electronic energies, gas phase; best shapes found; machine-learned potential, ±0.5 kcal/mol)

ClCC1=NNCC1 < Cl/C=C1\CCNN1 < C/C=C(/CCl)N=N < ClCC1=[NH+][N-]CC1 < C=CC(CCl)N=N < C=[NH+][N-]C(=C)CCl < ClCC1=CC[NH2+][N-]1
0.0, 13.9, 19.0, 24.0, 25.4, 38.1, 39.4